Computed reactions, easiest found (electronic energies, gas phase; products apart; from a machine-learned potential)

**C[C@]1(O)B[SiH2][C@@H]1[C@@](N)(F)CO**
* N[C@](F)(CO)[C@H]1[SiH2][BH2-]CC1=[OH+], barrier 19 ± 1 kcal/mol, reaction energy -5 ± 1 kcal/mol
* C=O.C[C@]1(O)B[SiH2][C@@H]1[C@@H](N)F, barrier 100 ± 1 kcal/mol, reaction energy 25 ± 1 kcal/mol

---

**C[C@]1(F)O[C@@H](Br)SS1**
* CC(=O)F.S=S=CBr, barrier 31 ± 1 kcal/mol, reaction energy 16 ± 1 kcal/mol
* CC(F)=S=S.O=CBr, barrier 36 ± 1 kcal/mol, reaction energy 28 ± 1 kcal/mol
* CC(F)(OC=S)SBr, barrier 51 ± 2 kcal/mol, reaction energy 11 ± 1 kcal/mol
* C=C1OC(Br)SS1.F, barrier 59 ± 1 kcal/mol, reaction energy 18 ± 1 kcal/mol

---

**CC[C@](C)(F)[Si@H](C)F**
* C=C(CC)[SiH](C)F.F, barrier 43 ± 1 kcal/mol, reaction energy 11 ± 1 kcal/mol
* CC/C(C)=[Si](\C)F.F, barrier 75 ± 1 kcal/mol, reaction energy 37 ± 1 kcal/mol
* CC[C@]1(C)C[Si@@H]1F.F, barrier 77 ± 1 kcal/mol, reaction energy 35 ± 1 kcal/mol
* C=[SiH]F.CCC(C)F, barrier 95 ± 1 kcal/mol, reaction energy 53 ± 1 kcal/mol

---

**C=CC(=C=NC)CC**
* CCC1=CC/C1=N\C, barrier 33 ± 1 kcal/mol, reaction energy -2 ± 1 kcal/mol
* CC/C=C(\C#N)CC, barrier 48 ± 2 kcal/mol, reaction energy -32 ± 1 kcal/mol
* C=N[C]/C(=C\C)CC, barrier 58 ± 1 kcal/mol, reaction energy 21 ± 1 kcal/mol
* C/C=C1\CC\C1=N/C, barrier 71 ± 2 kcal/mol, reaction energy -3 ± 1 kcal/mol
* C=C/C(=C\N=C)CC, barrier 76 ± 1 kcal/mol, reaction energy -7 ± 1 kcal/mol
* C#C.CCC#CNC, barrier 81 ± 1 kcal/mol, reaction energy 57 ± 1 kcal/mol